Lowest calculated barriers found (gas phase, no zero-point energy; relative to separate molecules; products apart, ions in contact; closed-shell steps only)

Reactions of O/C=N/[SiH3].O=C1C=NC1

| product | barrier (kcal/mol) | reaction energy (kcal/mol) |
|---|---|---|
| O=CN([SiH3])[C@@H]1N2C[C@]12O | 30.6 ± 0.6 | 1.0 ± 0.6 |

Reactions of C=CC(C)(Br)C(C)=N

| product | barrier (kcal/mol) | reaction energy (kcal/mol) |
|---|---|---|
| C/C=C(/C)Br.CC#N | 44.0 ± 0.6 | 1.9 ± 0.6 |
| C/C=C(\C)Br.CC#N | 44.0 ± 0.6 | 3.3 ± 0.6 |
| Br.C=CC(=C)C(C)=N | 45.5 ± 0.6 | 17.7 ± 0.6 |
| C=CC(C)(Br)C(=C)N | 68.8 ± 0.6 | 3.1 ± 0.6 |
| C/C=C(\C)Br.C=C=N | 69.5 ± 0.6 | 31.2 ± 0.6 |
| C#C.C/C(N)=C(\C)Br | 74.2 ± 0.6 | 39.7 ± 0.6 |
| CC1=NCCC1(C)Br | 85.6 ± 0.6 | -19.6 ± 0.6 |
| C=CC(C)Br.CC#N | 91.7 ± 0.7 | 4.3 ± 0.6 |
| C=CC(C)(Br)/C=N/C | 95.0 ± 2.1 | 7.5 ± 0.6 |
| C.C=CC(C)(Br)C#N | 102.5 ± 0.6 | 7.6 ± 0.6 |

Reactions of NC(=O)OON=S

| product | barrier (kcal/mol) | reaction energy (kcal/mol) |
|---|---|---|
| NC(=O)[O-].O=[N+]=S | 10.4 ± 0.5 | -7.2 ± 2.1 |
| NC(=O)ON1OS1 | 29.8 ± 0.5 | -6.1 ± 0.5 |
| N=C(O)OON=S | 53.8 ± 0.5 | 17.8 ± 0.5 |

Reactions of C=C(C)/C(=C\CO)CO

| product | barrier (kcal/mol) | reaction energy (kcal/mol) |
|---|---|---|
| C=O.CC(C)=C=CCO | 52.3 ± 0.4 | 28.8 ± 0.4 |
| CC1COCC=C1CO | 64.7 ± 0.4 | -12.8 ± 0.4 |
| CC1(C)OC/C1=C/CO | 67.5 ± 0.4 | 5.3 ± 0.4 |
| C=C(C)C(=C)CO.C=O | 73.0 ± 2.0 | 16.4 ± 0.4 |
| C=C(C)[C@@H](CO)[C@H]1CO1 | 74.0 ± 0.4 | 10.9 ± 0.4 |
| C=C/C(=C/O)C(=C)C.O | 79.6 ± 0.4 | 4.9 ± 0.4 |

Reactions of C=C(N)C[C@@]1(C)C[C@H](C)[C@@H]1C

| product | barrier (kcal/mol) | reaction energy (kcal/mol) |
|---|---|---|
| C=C(N)C/C(C)=C/C.C=CC | 68.0 ± 2.2 | 18.6 ± 0.8 |
| C/C=C\C.C=C(C)CC(=C)N | 78.0 ± 2.1 | 18.4 ± 0.8 |
| C=C([NH3+])[CH-][C@@]1(C)C[C@H](C)[C@@H]1C | 79.7 ± 0.8 | 63.3 ± 0.8 |
| C=CCC(C)(CC)CC(=C)N | 95.5 ± 0.8 | 0.3 ± 0.8 |

Reactions of COC1=CCC(C)=CN1

| product | barrier (kcal/mol) | reaction energy (kcal/mol) |
|---|---|---|
| C[OH+]C1=CCC(C)=C[N-]1 | 63.3 ± 0.6 | 60.3 ± 0.6 |
| C#CC.C=CC(=N)OC | 78.3 ± 0.7 | 44.6 ± 0.7 |

Reactions of CN(C)C1(Cl)CCCO1

| product | barrier (kcal/mol) | reaction energy (kcal/mol) |
|---|---|---|
| CN(C)C1=CCCO1.Cl | 17.0 ± 0.6 | 21.7 ± 0.6 |
| CN(C)[C@@H]1OCC[C@@H]1Cl | 61.1 ± 0.6 | 12.2 ± 0.6 |
| C/N=C1/CCCO1.CCl | 69.2 ± 0.7 | 12.3 ± 0.7 |
| CN(C)/C(Cl)=C/CCO | 76.3 ± 0.7 | 19.9 ± 0.7 |

Reactions of C[C@@H](SN)[C@@H](N)F

| product | barrier (kcal/mol) | reaction energy (kcal/mol) |
|---|---|---|
| CC(C=N)SN.F | 41.6 ± 0.6 | 16.6 ± 0.5 |
| C/C(=C\N)SN.F | 44.9 ± 0.5 | 15.3 ± 0.5 |
| CC(=S)C(N)F.N | 61.9 ± 0.5 | 10.2 ± 0.5 |
| C[C-](SN)C([NH3+])F | 69.7 ± 0.5 | 55.3 ± 0.5 |

Reactions of C1=CCC=NN=1.[SH+]=CC=[B-]1CC1

| product | barrier (kcal/mol) | reaction energy (kcal/mol) |
|---|---|---|
| [SH+]=C/C=[B-]1/CCC2=NN=CCC12 | -3.6 ± 0.8 | -100.4 ± 0.8 |

Reactions of CB(C)C#CN(C)O

| product | barrier (kcal/mol) | reaction energy (kcal/mol) |
|---|---|---|
| CN=C=C(O)B(C)C | 44.9 ± 2.1 | -39.9 ± 0.6 |
| CB(C)C=C=[N+](C)[O-] | 55.8 ± 0.6 | 9.5 ± 0.6 |
| C[B-](C)=C=C[N+](C)=O | 67.9 ± 0.6 | 24.1 ± 2.1 |

Reactions of C=C(S)N(C)O.S=C1CN=CO1

| product | barrier (kcal/mol) | reaction energy (kcal/mol) |
|---|---|---|
| CN(O)C(=S)CC1(S)CN=CO1 | 15.1 ± 0.9 | -34.4 ± 0.8 |
| C=C(SC1(S)CN=CO1)N(C)O | 30.2 ± 0.9 | -12.2 ± 0.8 |
| C=C(S)N(C)O/C=N\CC(O)=S | 45.3 ± 0.8 | -7.6 ± 0.8 |

Reactions of C/C=C1/[C@@H](C)[C@@]1(CO)/N=C\N

| product | barrier (kcal/mol) | reaction energy (kcal/mol) |
|---|---|---|
| C=CC(=C/C)/C(CO)=N\CN | 36.9 ± 0.8 | -12.1 ± 0.8 |
| C=O.CCC1=C(/N=C\N)C1C | 53.8 ± 0.8 | 32.1 ± 0.8 |
| C/C=C1\C(=N/C=N)C1C.CO | 78.5 ± 0.8 | 37.9 ± 0.8 |